Computed reactions and their energies (gas phase, no zero-point energy; relative to separate molecules; ±0.6 kcal/mol)

{"reactant": "F.NC(=O)CC=C=O", "reactions_kcal_mol": [{"product": "NC(O)(F)CC=C=O", "reaction_energy": 0.8, "type": "addition"}, {"product": "NC(=O)CCC(=O)F", "reaction_energy": -33.6, "type": "addition"}, {"product": "NC(=O)C/C=C(/O)F", "reaction_energy": -7.4, "type": "addition"}]}